Isomers, calculated energies in kcal/mol (electronic energies, gas phase; best shapes found; from a machine-learned potential, ±0.6 kcal/mol)

isomer,energy
C[C@@H]1CC=CO[C@@H]1C,0.0
C=C1C[C@@H](C)[C@@H](C)O1,0.3
C#CC[C@@H](C)[C@@H](C)O,28.2

isomer,energy
CC(Cl)C1=CCCC1,0.0
C/C=C1/CCCC1Cl,1.0
C=CC/C(=C/Cl)CC,19.8
C=CC/C(=C\Cl)CC,19.9
C=CC(Cl)C(=C)CC,20.5

isomer,energy
CCC1C(=S)C12CC2,0.0
CCCC(=S)C1=CC1,1.2
CCCC(S)=C1C=C1,11.0

isomer,energy
C=C(O)C(=O)C=C(C)C,0.0
C=C(C)/C=C(\O)C(=C)O,14.6
CC1=CC1/C(O)=C(\C)O,47.4